Isomers by computed energy, kJ/mol (gas phase, no zero-point energy; best shapes found; machine-learned potential)

COC1=CCCC(C)=C1 < COC1=CC=CC(C)C1 < C=C1C=C(OC)CC1C < COC1=C[C@H](C)[C@@H]2C[C@H]12 < COC1=CC[C@H]2[C@@H](C)[C@@H]12
0, 2 ± 2, 5 ± 2, 58 ± 2, 59 ± 2

N=N/C=C\CCO ≈ N=N/C=C/CCO < N=NCC1CCO1
0, 0, 48 ± 2

CCC#C/C(C)=C\F < CC=C=C=C(C)CF < CC(=C=C1CC1)CF
0, 39 ± 2, 83 ± 2

C[C@H]1C[C@@](C)(O)OC1=O < CC(=O)CC(C)C(=O)O < C/C(O)=C/C(C)C(=O)O < C=C1CC(C)C(O)(O)O1 < CC1=C(O)OC(C)(O)C1
0, 6 ± 2, 43 ± 2, 85 ± 2, 99 ± 2

CC(C=O)C(=O)O < C/C(=C\O)C(=O)O < CC(C=O)=C(O)O
0, 4 ± 1, 18 ± 1

CC(C)CC(C(=O)O)[N+](=O)[O-] < CC(C)CC(ON=O)C(=O)O < CC(C)C/C(C(=O)O)=[N+](\[O-])O < CC(C)CO/[N+]([O-])=C\C(=O)O
0, 2 ± 3, 18 ± 3, 91 ± 3